Easiest reactions found, calculated (gas phase, electronic energies; relative to separate molecules; products apart, ions in contact; closed-shell steps only; from a machine-learned potential)

COC(C)P(NO)C(C)=N

| product | barrier (kcal/mol) | reaction energy (kcal/mol) |
|---|---|---|
| CO[C@@H](C)P1N(O)[C@]1(C)N | 45 ± 1 | +12 ± 1 |
| C.COC(C)P(C#N)NO | 104 ± 1 | +2 ± 1 |
| CC=N.COC(C)/P=N/O | 105 ± 1 | +27 ± 1 |

C1O[Si]12CS2.OC1=CC1Cl

| product | barrier (kcal/mol) | reaction energy (kcal/mol) |
|---|---|---|
| CS[Si@@]1(OC2=C[C@H]2Cl)CO1 | 20 ± 1 | -56 ± 1 |

CC(C)=NC#CS

| product | barrier (kcal/mol) | reaction energy (kcal/mol) |
|---|---|---|
| CC(C)=[N+]=C=C[S-] | 41 ± 1 | +8 ± 1 |
| C=C(C)N=C=CS | 50 ± 1 | -2 ± 1 |

C=CC[SiH2]C.CC/C=C\Cl

| product | barrier (kcal/mol) | reaction energy (kcal/mol) |
|---|---|---|
| C/C=C\C(Cl)CCC[SiH2]C | 42 ± 1 | -24 ± 1 |
| CC[C@@H](CCl)C[C@H]1C[Si@@H]1C | 55 ± 1 | -15 ± 1 |
| C[SiH2]CCCCC/C=C\Cl | 95 ± 1 | -21 ± 1 |

N/C=C1/N=CC12CSC2=O

| product | barrier (kcal/mol) | reaction energy (kcal/mol) |
|---|---|---|
| C=C1C=N/C1=C/N.O=C=S | 50 ± 1 | +1 ± 1 |
| O=C1NC=C2N=CC12CS | 50 ± 1 | +9 ± 1 |
| [NH2+]=CC12CSC([O-])=C1C=N2 | 56 ± 1 | +26 ± 1 |
| C=S.N/C=C1/N=CC1=C=O | 56 ± 1 | +47 ± 1 |
| NC1C(=O)SCC2=CN=C21 | 66 ± 1 | +30 ± 1 |
| N=C[C@@]12N=C[C@@]13CS[C@]32O | 68 ± 1 | +41 ± 1 |

C=C(N)C(N)(N)N=N

| product | barrier (kcal/mol) | reaction energy (kcal/mol) |
|---|---|---|
| CC(N)=C(N)N.N#N | 12 ± 1 | -53 ± 1 |
| C=C=N.NN=C(N)N | 57 ± 1 | +13 ± 1 |
| C=C(N)C(=N)N=N.N | 57 ± 1 | +12 ± 1 |
| C#CN.NN=C(N)N | 71 ± 1 | +27 ± 1 |

NC1(OC#CF)CC1

| product | barrier (kcal/mol) | reaction energy (kcal/mol) |
|---|---|---|
| N=C1CC1.O=C=CF | 27 ± 1 | -6 ± 1 |
| NC1=CC1.O=C=CF | 37 ± 1 | +7 ± 1 |
| C=C(N)CC(F)=C=O | 42 ± 1 | -53 ± 1 |

FCC1C=CCC=C1

| product | barrier (kcal/mol) | reaction energy (kcal/mol) |
|---|---|---|
| C=C1C=CCC=C1.F | 59 ± 1 | +3 ± 1 |
| FC[C@@H]1[C@@H]2C=CC[C@@H]21 | 65 ± 1 | +12 ± 1 |
| FCC1=C[C@@H]2C[C@@H]2C1 | 67 ± 1 | +11 ± 1 |
| CF.c1ccccc1 | 69 ± 1 | -10 ± 1 |

C=C1OCNO1.NNC1CNS1

| product | barrier (kcal/mol) | reaction energy (kcal/mol) |
|---|---|---|
| C[C@@]1(NN[C@H]2CNS2)OCNO1 | 56 ± 1 | -24 ± 1 |
| NN[C@@H]1CN(C[C@@H]2OCNO2)S1 | 90 ± 1 | -18 ± 1 |

N=C(CBr)C(O)OS

| product | barrier (kcal/mol) | reaction energy (kcal/mol) |
|---|---|---|
| N=C(C=O)CBr.OS | 52 ± 1 | +15 ± 1 |
| N=CCBr.O/C=[O+]/[S-] | 62 ± 1 | +42 ± 1 |
| O=CO.[NH+]#CCBr.[SH-] | 64 ± 2 | +56 ± 1 |
| N/C(=C/Br)C(O)OS | 71 ± 1 | +7 ± 1 |
| N[C@@]1(CBr)O[C@@H]1OS | 72 ± 1 | +15 ± 1 |
| C#[O+].N#CCBr.O.[SH-] | 84 ± 1 | +57 ± 2 |
| N=CCBr.O=COS | 101 ± 2 | +10 ± 1 |

C=CC(=C)CN(C)[SiH2]N

| product | barrier (kcal/mol) | reaction energy (kcal/mol) |
|---|---|---|
| C/C=C1/CN(C)[SiH](N)C1 | 44 ± 1 | -25 ± 1 |
| CN(CC1=CCC1)[SiH2]N | 47 ± 1 | +10 ± 1 |
| C=C[C@@]1(C)CN(C)[Si@H]1N | 49 ± 1 | -8 ± 1 |
| C/C=C1\CN(C)[SiH](N)C1 | 55 ± 1 | -25 ± 1 |
| CC1=CC[SiH](N)N(C)C1 | 60 ± 1 | -28 ± 1 |
| C=C1CCN[SiH2]N(C)C1 | 61 ± 1 | -8 ± 1 |
| C/N=[SiH]\N.C=CC(=C)C | 65 ± 1 | +32 ± 1 |

OC[C@H]1C=C[C@H](c2cccs2)C=C1

| product | barrier (kcal/mol) | reaction energy (kcal/mol) |
|---|---|---|
| C1=CCC(c2cccs2)C=C1.C=O | 46 ± 1 | +20 ± 1 |
| OCC1=C[C@@H]2[C@H](C1)[C@H]2c1cccs1 | 67 ± 1 | +9 ± 1 |
| C1=C[C@H](c2cccs2)C[C@H]2OC[C@@H]12 | 73 ± 1 | +8 ± 1 |
| C1=CC(c2cccs2)C=CC1.C=O | 90 ± 1 | +20 ± 1 |